Calculated reaction path (gas phase, no zero-point energy; machine-learned potential, ±0.3 kcal/mol)

N#CCN → C=N.[C-]#[NH+]

Start (Å)
N -2.285 0.062 0.731
C -1.263 0.146 0.194
C 0.064 0.229 -0.446
N 1.175 -0.164 0.403
H 0.049 -0.400 -1.333
H 0.215 1.253 -0.782
H 1.219 0.429 1.220
H 1.048 -1.111 0.732

Saddle point (Å), 60.0 kcal/mol above the start
N -1.904 0.222 0.952
C -1.910 0.236 -0.224
C 0.560 0.360 -0.567
N 0.726 -0.493 0.378
H 0.981 0.163 -1.542
H 0.086 1.299 -0.349
H 1.141 -1.393 0.207
H 0.125 -0.367 1.196

Product (Å), 31.6 kcal/mol from the start
N -1.809 0.265 1.182
C -2.833 0.678 1.562
C 1.020 0.111 -0.993
N 0.669 -0.527 0.049
H 1.949 -0.074 -1.527
H 0.361 0.882 -1.379
H 1.359 -1.222 0.319
H -0.909 -0.085 0.837

Changing bonds at start, saddle and product (Å; atoms numbered as listed): C2–C3 1.48, 2.50, 4.66; N4–H8 1.01, 1.02, 1.82; N1–H8 3.53, 2.13, 1.03